Calculated reaction energies (gas phase, electronic energies; relative to separate molecules; closed-shell steps only; ±3 kJ/mol)

From CC(N)P1CC1.CNC(N)N

| product | reaction energy (kJ/mol) |
|---|---|
| CCP(C(C)N)C(N)(N)NC | -90 |